Easiest reactions found, calculated (gas phase, electronic energies; reactants and products apart; machine-learned potential, ±0.5 kcal/mol)

{
 "reactant": "CN(C)C.O=C/C=C/c1ccco1",
 "reactions_kcal_mol": [
  {
   "product": "CN(C)CC(/C=C\\O)c1ccco1",
   "barrier": 50.0,
   "reaction_energy": -7.5,
   "type": "addition"
  }
 ]
}
{
 "reactant": "C=[O+][O-].NCC=O",
 "reactions_kcal_mol": [
  {
   "product": "NCC1OCOO1",
   "barrier": -8.2,
   "reaction_energy": -54.4,
   "type": "[3+2] cycloaddition"
  },
  {
   "product": "OC1CNCOO1",
   "barrier": -4.5,
   "reaction_energy": -60.2
  },
  {
   "product": "O=CCNCOO",
   "barrier": -3.9,
   "reaction_energy": -51.1,
   "type": "addition"
  },
  {
   "product": "C=O.NCC1OO1",
   "barrier": 12.3,
   "reaction_energy": -25.0
  },
  {
   "product": "NC(C=O)COO",
   "barrier": 19.8,
   "reaction_energy": -52.6,
   "type": "addition"
  }
 ]
}
{
 "reactant": "CSC[C@@H]1OC[C@]1(O)Cl",
 "reactions_kcal_mol": [
  {
   "product": "CSCC1OCC1=O.Cl",
   "barrier": 38.2,
   "reaction_energy": 8.9,
   "type": "loss of hydrogen chloride"
  },
  {
   "product": "CSCCOCC(=O)Cl",
   "barrier": 80.5,
   "reaction_energy": -12.1
  },
  {
   "product": "CSCC1OC=C1Cl.O",
   "barrier": 89.4,
   "reaction_energy": 24.2,
   "type": "loss of water"
  }
 ]
}